Calculated barriers (electronic energies, gas phase; relative to separate molecules; closed-shell steps only; from a machine-learned potential)

CS(=O)COC(=S)CN

| product | barrier (kJ/mol) |
|---|---|
| [CH2-][S+]1COC(S)(CN)O1 | 186 ± 3 |
| [CH2-][S+](O)COC(=S)CN | 219 ± 3 |
| C[S+]1[CH-]OC(S)(CN)O1 | 222 ± 3 |
| CS(=O)COC1(S)CN1 | 240 ± 3 |
| C[S+](O)[CH-]OC(=S)CN | 243 ± 3 |

C=C1NC(C)P1C

| product | barrier (kJ/mol) |
|---|---|
| C=C(/[NH+]=C\C)[P-]C | 171 ± 9 |
| C/C=P/C.C=C=N | 223 ± 9 |
| C=C([NH-])/[P+](C)=C/C | 226 ± 9 |
| C=CN/C(C)=P\C | 279 ± 2 |

Fc1ccc(COC(=S)CC2CCC2)cc1

| product | barrier (kJ/mol) |
|---|---|
| C=C1C=CC(F)=CC1SC(=O)CC1CCC1 | 179 ± 5 |

CNSC(C)CN

| product | barrier (kJ/mol) |
|---|---|
| CNS[C-](C)C[NH3+] | 265 ± 2 |
| C=C(C)SNC.N | 284 ± 2 |
| CC1CN1.C[NH2+][S-] | 299 ± 2 |
| C=N.CC(S)CN | 367 ± 2 |

CC1(C)CC1(C#N)OCCO

| product | barrier (kJ/mol) |
|---|---|
| C=C(C)CC(=C=N)OCCO | 230 ± 3 |
| CC1(C)CC1=C=N.O=CCO | 292 ± 3 |
| C=CO.CC1(C)CC1(O)C#N | 303 ± 3 |
| C=O.COC1(C#N)CC1(C)C | 464 ± 3 |

CC(N)C=S.FC1([SiH3])CC1

| product | barrier (kJ/mol) |
|---|---|
| CC(N)[CH-][SH+][SiH2]C1(F)CC1 | 148 ± 3 |